Lowest calculated barriers found (electronic energies, gas phase; products apart; closed-shell steps only; from a machine-learned potential)

reactant: C=N/C=C(/NCBr)C(C)CC
product: CC[C@@H](C)[C@]1(NCBr)C=NC1
barrier: 41 ± 1 kcal/mol
reaction energy: 14 ± 1 kcal/mol

* * *

reactant: O=NC1(S)CCC1
product: O=[NH+]C1([S-])CCC1
barrier: 25 ± 1 kcal/mol
reaction energy: 13 ± 1 kcal/mol

reactant: O=NC1(S)CCC1
product: ON1SC12CCC2
barrier: 40 ± 2 kcal/mol
reaction energy: 5 ± 1 kcal/mol

reactant: O=NC1(S)CCC1
product: CCCC(=S)N=O
barrier: 67 ± 1 kcal/mol
reaction energy: -3 ± 1 kcal/mol

* * *

reactant: CC1(C=S)OC1=O
product: CC(=O)C=S.[C-]#[O+]
barrier: 31 ± 1 kcal/mol
reaction energy: -13 ± 1 kcal/mol

reactant: CC1(C=S)OC1=O
product: CC(=C=S)C(=O)O
barrier: 40 ± 2 kcal/mol
reaction energy: -29 ± 1 kcal/mol

reactant: CC1(C=S)OC1=O
product: C=C(C=S)C(=O)O
barrier: 47 ± 1 kcal/mol
reaction energy: -26 ± 1 kcal/mol

* * *

reactant: C=C1C=C(S)N1OC
product: C=C=C/C(S)=N/OC
barrier: 20 ± 1 kcal/mol
reaction energy: -16 ± 1 kcal/mol

reactant: C=C1C=C(S)N1OC
product: C=C1CC(S)=N1.C=O
barrier: 29 ± 1 kcal/mol
reaction energy: -31 ± 1 kcal/mol

reactant: C=C1C=C(S)N1OC
product: CO.S=C=CC1=NC1
barrier: 47 ± 1 kcal/mol
reaction energy: -10 ± 1 kcal/mol

reactant: C=C1C=C(S)N1OC
product: C=O.CC1=CC(S)=N1
barrier: 48 ± 1 kcal/mol
reaction energy: -3 ± 1 kcal/mol

* * *

reactant: C/C(=C(\F)Cl)C1(C)CC1
product: CC1=C(C)C(F)(Cl)CC1
barrier: 63 ± 1 kcal/mol
reaction energy: -34 ± 1 kcal/mol

* * *

reactant: CCC(=C=O)[C@@H](C)[C@@H](N)Cl
product: CCC(=C=O)C(C)C=N.Cl
barrier: 26 ± 1 kcal/mol
reaction energy: 18 ± 1 kcal/mol

reactant: CCC(=C=O)[C@@H](C)[C@@H](N)Cl
product: CCC(=C=O)/C(C)=C\N.Cl
barrier: 30 ± 1 kcal/mol
reaction energy: 16 ± 1 kcal/mol

reactant: CCC(=C=O)[C@@H](C)[C@@H](N)Cl
product: CC[C@@H]1C(=O)N[C@@H](Cl)[C@@H]1C
barrier: 51 ± 1 kcal/mol
reaction energy: -35 ± 1 kcal/mol

reactant: CCC(=C=O)[C@@H](C)[C@@H](N)Cl
product: CC[C@]1(C=O)C[C@H]1[C@@H](N)Cl
barrier: 62 ± 1 kcal/mol
reaction energy: 4 ± 1 kcal/mol

reactant: CCC(=C=O)[C@@H](C)[C@@H](N)Cl
product: C=C.C[C@H](C#CO)[C@@H](N)Cl
barrier: 73 ± 1 kcal/mol
reaction energy: 56 ± 1 kcal/mol

reactant: CCC(=C=O)[C@@H](C)[C@@H](N)Cl
product: C=CC(N)Cl.CCC#CO
barrier: 74 ± 1 kcal/mol
reaction energy: 56 ± 1 kcal/mol